Isomers by computed energy, kcal/mol (electronic energies, gas phase; best shapes found; machine-learned potential, ±0.7 kcal/mol)

C=N[C@@]12CNC[C@]1(C)S2 < C=NC1=CNCC1(C)S < C=N/C(=C/NC)C(C)=S < C/N=C1\[C@@H]2NC[C@@]1(C)S2
0.0, 6.7, 8.2, 12.5